Calculated reactions (gas phase, no zero-point energy; relative to separate molecules; closed-shell steps only; from a machine-learned potential)

From CCCOP(=O)([O-])O

| product | barrier (eV) | kind |
|---|---|---|
| CCCO.O=P(=O)[O-] | 1.63 ± 0.02 |  |
| C=CC.O=P([O-])(O)O | 1.95 ± 0.02 | loss of propene |
| CC1COP1([O-])(O)O | 2.61 ± 0.03 |  |
| [O-]P1(O)(O)CCCO1 | 3.06 ± 0.02 |  |

From CS(=O)(=O)CBc1ccc(Cl)cc1

| product | barrier (eV) | kind |
|---|---|---|
| C.O=S(=O)=CBc1ccc(Cl)cc1 | 3.70 ± 0.04 | loss of methane |

From C[C@H]1[BH2-][NH2+][C@@H]1O.ClC=C(Cl)Cl

| product | barrier (eV) | kind |
|---|---|---|
| CC1[BH-](/C(Cl)=C\Cl)[NH2+]C1O.Cl | 2.07 ± 0.03 |  |
| C[C@H]1[BH2-][NH2+][C@@H]1OC(Cl)(Cl)CCl | 2.72 ± 0.03 | addition |
| C[C@H]1[BH2-][NH2+][C@@H]1C(Cl)(Cl)[C@@H](O)Cl | 3.56 ± 0.03 |  |
| C[C@H]1[BH2-][NH2+][C@@]1(O)[C@@H](Cl)C(Cl)Cl | 3.92 ± 0.04 | addition |

From COC(C=O)(NN)C(=O)O

| product | barrier (eV) | kind |
|---|---|---|
| CO/C(=C\O)NN.O=C=O | 1.51 ± 0.03 | loss of carbon dioxide |
| CO/C(=C/O)C(=O)O.N=N | 1.64 ± 0.03 |  |
| C=O.NN/C(=C\O)C(=O)O | 2.63 ± 0.03 | loss of formaldehyde |
| C=O.NNC(C=O)=C(O)O | 3.35 ± 0.03 | loss of formaldehyde |

From CCCBc1ccc(N)cc1

| product | barrier (eV) | kind |
|---|---|---|
| CCCBC1=CCC(=N)C=C1 | 3.50 ± 0.03 | hydrogen shift |

From O=CCC(N=O)Oc1ccccc1

| product | barrier (eV) | kind |
|---|---|---|
| O=CC/C=N/OC1C=CC=CC1=O | 1.85 ± 0.10 | [3,3] sigmatropic shift |
| O=N[C@H]1C=CO[C@@H]2C=CC=C[C@H]2O1 | 2.96 ± 0.04 |  |
| O=CCC(N=O)OC1=CC=C=CC1 | 4.87 ± 0.04 |  |

From NC(=O)C[Si]1(N)CO1

| product | barrier (eV) | kind |
|---|---|---|
| N[Si]1(CO)CC(=O)N1 | 1.96 ± 0.02 |  |
| N=C(O)C[Si]1(N)CO1 | 1.99 ± 0.02 | [1,3] hydrogen shift |
| N[C@]1(O)C[Si@@]2(CO2)N1 | 2.43 ± 0.02 |  |
| N=[Si](CO)CC(N)=O | 2.58 ± 0.02 |  |
| NC(=O)C[SiH](N)C=O | 2.81 ± 0.03 |  |
| CO/[Si](N)=C\C(N)=O | 2.92 ± 0.02 |  |
| C[Si]1(N)CO1.N=C=O | 3.68 ± 0.02 | loss of isocyanic acid |

From COCC(N=O)C(C)C

| product | barrier (eV) | kind |
|---|---|---|
| C=CC.COC/C=N/O | 2.00 ± 0.03 | loss of propene |
| C=CC.COC/C=N\O | 2.06 ± 0.03 | loss of propene |
| C=C(N=O)C(C)C.CO | 2.43 ± 0.03 | loss of methanol |
| COC/C(=N/O)C(C)C | 2.74 ± 0.03 | [1,3] hydrogen shift |
| COC/C(=N\O)C(C)C | 2.78 ± 0.03 | [1,3] hydrogen shift |
| C=O.CC(C)C(C)N=O | 3.84 ± 0.09 | loss of formaldehyde |
| CC[C@H](C)[C@H](CO)N=O | 4.84 ± 0.09 |  |